[R]CC(=O)F with phosphaethene: calculated barriers for 8 substituents R (electronic energies, gas phase; relative to separate molecules; lowest routes found; machine-learned potential, ±0.6 kcal/mol)

R = mercapto: C=P.O=C(F)CS → O=C(CS)CPF

| R | barrier relative to R = H (kcal/mol) | reaction energy (kcal/mol) |
|---|---|---|
| methylthio | -1.3 | -37.5 |
| 2-thienyl | -0.7 | -36.6 |
| mercapto | -0.5 | -35.6 |
| H | 0.0 | -34.3 |
| carboxy | +1.0 | -36.0 |
| formyl | +1.4 | -35.3 |
| acetyl | +1.8 | -36.8 |
| trifluoromethyl | +2.7 | -35.3 |
(R = H: 33.8 kcal/mol)